Easiest calculated reactions found for CC(=O)Nc1ccccc1, by partner (gas phase, no zero-point energy; reactants and products apart; ±0.9 kcal/mol)

| partner | products | barrier (kcal/mol) | reaction energy (kcal/mol) |
|---|---|---|---|
| hydrogen cyanide | CC(=O)/N=C1\C=CC=CC1C=N | 43 | +26 |
| methanethiol | CSC(C)=O.Nc1ccccc1 | 41 | +3 |
| isoprene | CC(=O)NC1=CC=C[C@@H]2CC=C(C)C[C@H]12 | 38 | -11 |
| hydrazine | CC(O)(NN)Nc1ccccc1 | 38 | -1 |
| vinyl alcohol | CC(=O)NC1=CC=CC(CC=O)C1 | 44 | 0 |
| formonitrile oxide | CC1(Nc2ccccc2)OC=NO1 | 20 | -23 |
| furan | CC(=O)N[C@]12C=C[C@H](C=C1)[C@@H]1OC=C[C@@H]12 | 41 | +16 |